Calculated relative energies of isomers, kJ/mol (gas phase, electronic energies; best shapes found; from a machine-learned potential)

CC(N)(S)CC(N)=O  0
CC(N)(S)CC(=N)O  54 ± 2
C[C@@]1(S)C[C@@](N)(O)N1  109 ± 2
C[C@@]1([S-])C[C@@](N)(O)[NH2+]1  171 ± 2

---

C=CC/C(C=O)=C/C  0
C=C[C@@]1(C=O)C[C@H]1C  22 ± 1
C=C[C@@H]1[C@H](C)[C@H]1C=O  22 ± 1
C=CC/C(C=C)=C/O  37 ± 1

---

C=CC/C=C/CN  0
CC1C/C1=C\CN  59 ± 2
CC1C/C1=[C-]\C[NH3+]  350 ± 2

---

NC1=NC(=S)CCC1F  0
NC1=C(F)CCC(=S)N1  15 ± 3
NC1=[NH+]C([S-])=CCC1F  89 ± 3
NC1=[NH+]C([S-])CC=C1F  126 ± 3
N=C1N[C@@]2(S)CC[C@@]12F  155 ± 3
[NH3+]C1=C(F)CCC([S-])=N1  189 ± 3
[NH-]C1=C(F)CCC(=S)[NH2+]1  268 ± 3